Isomers by computed energy, kJ/mol (electronic energies, gas phase; best shapes found; ±3 kJ/mol)

CC(C)=C1CC(O)(F)CC1=N  0
C=C(C)C1=C(N)CC(O)(F)C1  1
CC(C)=C1CC(O)(F)C=C1N  3
C=C(C)/C(C)=C(\N)CC(=O)F  13